[1,5] hydrogen shift, calculated barrier and reaction energy (gas phase, electronic energies; closed-shell steps only; ±3 kJ/mol)

barrier, reaction energy in kJ/mol
N=C1OC(F)CO/C1=C/O → NC1=C(C=O)OCC(F)O1: 26, -9
CC(=N)C1=NC=CC(CN)C1 → CC(=N)C1CC(CN)=CC=N1: 181, 12
C=COC#CN=C(C)C → C=COC=C=NC(=C)C: 202, -31
CN1CON=C1N=C=O → C=[N+]1CON=C1/N=C/[O-]: 258, 176
N#C/C(CF)=C1/CNSC1O → N=C=C(CF)C1=C(O)SNC1: 287, 75
C[C@H]1C=C(N=O)[C@@]1(C)Cl → CC1=C/C(=N/O)C1(C)Cl: 293, -76
C/N=C1\C=C(C)C1C → CNC1=CC(C)=C1C: 355, 148
CC1=C(Cl)COCC1=O → CC1=C(O)COC=C1Cl: 358, 49